Computed reactions, easiest found (electronic energies, gas phase; reactants and products apart)

# C=CNC(C=C)S(C)=O
→ C=C/C=N/C=C.CSO: ΔE = 43 ± 3 kJ/mol, barrier 82 ± 3 kJ/mol
→ C=CN/C=C/C.C=S=O: ΔE = 51 ± 3 kJ/mol, barrier 140 ± 3 kJ/mol
→ CS(=O)/C=C/CCC=N: ΔE = -24 ± 3 kJ/mol, barrier 189 ± 3 kJ/mol  ([3,3] sigmatropic shift)
→ C=CNC(C=C)[S+]([CH2-])O: ΔE = 116 ± 3 kJ/mol, barrier 215 ± 3 kJ/mol  ([1,3] hydrogen shift)
→ C/C=C/S(C)=O.C=C=N: ΔE = 86 ± 3 kJ/mol, barrier 279 ± 3 kJ/mol
→ C=C=CS(C)=O.CC=N: ΔE = 121 ± 3 kJ/mol, barrier 280 ± 3 kJ/mol
→ [CH2-]/C=C/[S+](C)OCC=N: ΔE = 115 ± 3 kJ/mol, barrier 368 ± 3 kJ/mol  ([3,3] sigmatropic shift)

* * *

# C#CC1=CN1.CNC1CC1=N
→ C#CC1=NC1.CNC1CC1=N: ΔE = -132 ± 3 kJ/mol, barrier 127 ± 9 kJ/mol